Calculated reactions, lowest barriers found (gas phase, no zero-point energy; products apart; machine-learned potential, ±0.4 kcal/mol)

reaction, barrier, reaction energy (kcal/mol)
CC(=O)OCC(=N)O >> CC(=O)OCC(N)=O  35.9  -11.6
CC(=O)OCC(=N)O >> CC1(O)N=C(O)CO1  60.7  6.6
CC(=O)OCC(=N)O >> C=C1OCC(N)(O)O1  66.3  22.1
CC(=O)OCC(=N)O >> CC(=O)OCC#N.O  67.0  13.4
CC(=O)OCC(=N)O >> COC(C)=O.N=C=O  70.6  4.5
CC(=O)OCC(=N)O >> CC1(O)NC(O)=CO1  74.4  25.9
CC(=O)OCC(=N)O >> C=C=O.N=C(O)CO  76.4  39.3
CC(=O)OCC(=N)O >> CC(=O)/N=C(/O)CO  77.1  7.4
CC(=O)OCC(=N)O >> CC(=O)OC=C=N.O  87.6  42.6
CC(C)CC(=N)O >> CC(C)CC(N)=O  34.1  -11.1
CC(C)CC(=N)O >> C=C(N)O.C=CC  67.2  37.3
CC(C)CC(=N)O >> CC(C)C.N=C=O  85.2  4.9
CC(C)CC(=N)O >> CC(C)/C=C(/N)O  88.9  13.5
CC(C)CC(=N)O >> CC(C)C/C=N\O  129.2  41.6
CP(C)CC(=N)O >> CP(C)CC(N)=O  33.6  -11.6
CP(C)CC(=N)O >> C=C(N)O.C=PC  50.9  43.0
CP(C)CC(=N)O >> CP(C)CC#N.O  64.8  7.6
CP(C)CC(=N)O >> CP(C)/C=C(\N)O  67.4  7.3
CP(C)CC(=N)O >> CP(C)C=C=N.O  80.8  32.9
CP(C)CC(=N)O >> CP(C)C.N=C=O  82.8  4.7
CP(C)CC(=N)O >> CP(C)/C=C(/N)O  87.3  5.6
N=C(O)CCl >> NC(=O)CCl  35.3  -12.1
N=C(O)CCl >> Cl.OC1=NC1  78.2  49.0
N=C(O)CCl >> N=C(Cl)CO  82.1  9.1
N=C(O)CCl >> N=C=CCl.O  84.0  40.0
N=C(O)CCl >> N/C(O)=C/Cl  86.8  13.9
N=C(O)CCl >> CCl.N=C=O  86.9  3.7
N=C(O)CCl >> CCl.N#CO  108.6  28.4
N=C(O)CCO >> NC(=O)CCO  32.6  -13.6
N=C(O)CCO >> C=C(N)O.C=O  44.3  31.4
N=C(O)CCO >> NC1(O)CCO1  60.1  13.2
N=C(O)CCO >> C=CC(=N)O.O  63.5  11.6
N=C(O)CCO >> C=C.N=C=O.O  63.8  19.2
N=C(O)CCO >> N#CCCO.O  64.0  9.0
N=C(O)CCO >> N=C=CCO.O  83.9  35.9
N=C(O)CCO >> CCO.N=C=O  85.9  5.1
N=C(O)CCO >> N=C(O)CC=O.[H][H]  93.8  26.4
N=C(O)CCO >> C=O.CC(=N)O  94.2  18.3
COCC(=N)O >> COCC(N)=O  35.2  -12.2
COCC(=N)O >> COCC#N.O  67.5  12.4
COCC(=N)O >> CO/C=C(/N)O  74.0  12.7
COCC(=N)O >> COC(=N)CO  79.3  0.8
COCC(=N)O >> COC=C=N.O  88.1  41.3
COCC(=N)O >> COC.N=C=O  88.8  6.5
COCC(=N)O >> CO/C=C(\N)O  89.4  14.0
COCC(=N)O >> C/N=C(/O)CO  94.1  -0.2
CCCC(=N)O >> CCCC(N)=O  34.1  -11.2
CCCC(=N)O >> CCCC#N.O  64.5  8.2
CCCC(=N)O >> C=C.C=C(N)O  66.9  38.4
CCCC(=N)O >> CCC=C=N.O  83.4  35.9
CCCC(=N)O >> CCC.N=C=O  85.1  4.9
CCCC(=N)O >> NC1(O)CCC1  98.6  18.7
CCCC(=N)O >> C[C@H]1C[C@@]1(N)O  100.3  24.2
CCCC(=N)O >> CCC.N#CO  108.3  29.5
N=C(O)CBr >> NC(=O)CBr  35.1  -12.1
N=C(O)CBr >> Br.OC1=NC1  75.9  51.0
N=C(O)CBr >> N=C(Br)CO  78.1  10.0
N=C(O)CBr >> CBr.N=C=O  86.0  3.1
N=C(O)CBr >> N/C(O)=C/Br  86.2  10.1
N=C(O)CBr >> N=C=CBr.O  86.6  39.1
N=C(O)CBr >> CBr.N#CO  107.5  27.8